Computed reactions, easiest found (gas phase, no zero-point energy; products apart; machine-learned potential, ±3 kJ/mol)

Start: C=CNC(N)(CO)N(C)C
- C=CN.CN(C)C(=N)CO: Ea = 193 kJ/mol; ΔE 29 kJ/mol
- C=CNC(=N)CO.CNC: Ea = 207 kJ/mol; ΔE 39 kJ/mol  (loss of dimethylamine)
- CC=N.CN(C)/C(N)=C\O: Ea = 216 kJ/mol; ΔE 65 kJ/mol
- C/C=N/C(N)(CO)N(C)C: Ea = 217 kJ/mol; ΔE -10 kJ/mol
- C=C/N=C(\CO)N(C)C.N: Ea = 237 kJ/mol; ΔE 37 kJ/mol  (loss of ammonia)
- C=C/N=C(\N)N(C)C.CO: Ea = 343 kJ/mol; ΔE 38 kJ/mol  (loss of methanol)
- C[C@@H]1CN(C)[C@](N)(CO)N1: Ea = 352 kJ/mol; ΔE -81 kJ/mol